Calculated barriers (gas phase, electronic energies; closed-shell steps only)

product, barrier (kcal/mol)

From C=CCCSSCC1CO1
C=CCCSSCCC=O	60.8 ± 2.1
C=CCCSS/C=C/CO	61.1 ± 0.7
C=CCCSSCC(C)=O	62.8 ± 2.1
C=CCCSS/C=C\CO	64.1 ± 0.7
C=CCCS.S=CC1CO1	68.8 ± 0.7
C=CCC=S.SCC1CO1	74.9 ± 0.7
C=C1CO1.C=CCCSS	89.6 ± 2.2

From OCCSSCB(O)O
C=S.OCCSB(O)O	49.0 ± 0.6
C=CSSCB(O)O.O	64.8 ± 0.6  (loss of water)
OB(O)C=S.OCCS	65.0 ± 0.6
OB(O)CS.OCC=S	72.3 ± 0.6
C=O.CSSCB(O)O	95.2 ± 0.6  (loss of formaldehyde)

From FCCSSCBr
C=CF.S=[SH]CBr	55.5 ± 0.5
C=CSSCBr.F	63.6 ± 0.5  (loss of hydrogen fluoride)
FCCS.S=CBr	71.0 ± 0.5
FCC=S.SCBr	72.5 ± 0.5
FCSSCCBr	81.4 ± 0.5

From N#Cc1ccc(CSSCS)cc1
N#CC1=C[C@@H]2SCSSC[C@H]2C=C1	66.6 ± 2.2

From CC#CCSSCc1ccccc1
CC#CCS.S=Cc1ccccc1	70.2 ± 0.9

From CC(=O)CCSSCOc1ccccc1
CC(=O)CCSSC=O.c1ccccc1	99.3 ± 1.1